[R]C1C2C=CC12: calculated barriers against R (electronic energies, gas phase; closed-shell steps only; lowest routes found; from a machine-learned potential)

R = fluoromethyl: FC[C@H]1[C@@H]2C=C[C@@H]21 → FCC1=CCC=C1

R,barrier / kcal/mol,reaction energy / kcal/mol
benzyl,70.4 ± 0.5,-48.1 ± 0.5
cyclobutyl,71.2 ± 0.4,-47.9 ± 0.4
carboxymethyl,70.9 ± 0.4,-47.5 ± 0.4
methylsulfonyl,69.2 ± 0.6,-46.7 ± 0.6
acetamido,63.9 ± 0.7,-50.8 ± 0.6
allyl,71.4 ± 0.4,-47.8 ± 0.3
trifluoromethoxy,64.9 ± 0.7,-47.6 ± 0.7
trifluoromethyl,71.5 ± 0.7,-46.9 ± 0.6
fluoromethyl,71.5 ± 0.5,-47.3 ± 0.5
difluoromethyl,71.5 ± 0.6,-47.5 ± 0.6
dimethylphosphino,68.2 ± 0.6,-47.7 ± 0.6
4-fluorophenyl,70.3 ± 0.9,-49.6 ± 0.8
methyl,71.4 ± 0.3,-48.0 ± 0.2
isopropenyl,69.2 ± 0.3,-51.2 ± 0.3
ethynyl,69.0 ± 0.3,-49.6 ± 0.3
acetyl,70.7 ± 0.3,-49.4 ± 0.3
4-methylphenyl,70.9 ± 0.6,-49.5 ± 0.5